Calculated reactions (electronic energies, gas phase; relative to separate molecules; from a machine-learned potential, ±1.8 kJ/mol)

N#C[B:1](O)[OH:2].[FH:3]>>N#C[B:1](O)[F:3].[OH2:2]
broken B1-O2, F3-H4; formed B1-F3, O2-H4
barrier 96 kJ/mol

O[B:3](O)[C:1]#[N:2].[FH:4]>>O[B:3](O)[F:4].[C-:1]#[NH+:2]
broken C1-B3, F4-H5; formed N2-H5, B3-F4
barrier 174 kJ/mol